Computed reactions and their energies (electronic energies, gas phase; reactants and products apart; ±0.7 kcal/mol)

Reactions of CC(=S)C(=N)S.ClC1CC=CN1

| product | reaction energy (kcal/mol) | kind |
|---|---|---|
| CC(=S)C(=S)N[C@@H]1CC[C@H](Cl)N1 | -31.0 | addition |
| C[C@@](S)(C(=N)S)[C@H]1C=C[C@@H](Cl)N1 | -19.8 | addition |
| CC(=S)[C@@](N)(S)[C@H]1C=N[C@H](Cl)C1 | -16.2 | addition |
| C[C@@H](S[C@@H]1C=N[C@H](Cl)C1)C(=N)S | -20.4 | addition |


Reactions of CC1=C(P(C)C)NCOC1

| product | reaction energy (kcal/mol) | kind |
|---|---|---|
| C=C(C)C(=N)P(C)C.C=O | 26.6 | retro-[4+2] cycloaddition |
| C=N/C(=C(/C)CO)P(C)C | 15.4 |  |
| C=C(C)C(NC=O)P(C)C | -11.2 |  |


Reactions of BrCC1=CCO1.CC(=O)F

| product | reaction energy (kcal/mol) | kind |
|---|---|---|
| C[C@@](O)(F)[C@H]1CO/C1=C\Br | -13.2 | addition |
| C=C(F)O[C@@H]1CO[C@H]1CBr | 6.4 | addition |
| CC1(F)OCC=C(CBr)O1 | -34.7 |  |